Loss of methane, calculated reaction energy (electronic energies, gas phase; products apart; closed-shell steps only; from a machine-learned potential, ±3 kJ/mol)

reaction energy in kJ/mol
CC1(O)CCOC(F)(F)O1 → C.O=C1CCOC(F)(F)O1: 36
COCC(=S)NC(C)=S → C.COCC(=S)N=C=S: 76
C/C(N)=N/CC(C)(C)C → C.CC(C)(C)CN=C=N: 87
CO/C(=C1/N[C@@H]1C)[C@@H](C)Cl → C.CO/C(=C\Cl)C1=NC1C: 69